Calculated reaction energies (gas phase, no zero-point energy; reactants and products apart)

product, reaction energy (kJ/mol)

From C=CSCCN.CC[SiH]1CS1
CC[Si@@H]1CS[C@H](SCCN)C1	-122 ± 3
CC[Si@@H]1CSC[C@H]1SCCN	-117 ± 3
CC[Si@@H]1CC[C@@H](SCCN)S1	-188 ± 3

From C=C(S)S.S=C1C=C(Br)N1
S=C(S)C[C@@H]1C(=S)N[C@H]1Br	-223 ± 3
S=C(S)CC1(Br)CC(=S)N1	-224 ± 3
[S-]C1=CC(Br)(CC(S)=[SH+])N1	32 ± 9
CC(S)(S)C1C(=S)N=C1Br	-138 ± 3

From CC1CN=NCC1=O
CC1CCC1=O.N#N	-165 ± 2
CC1C=[NH+][N-]CC1=O	55 ± 2
CC1CN=NC=C1O	23 ± 2
C=NNCC(C)=C=O	83 ± 2
C=CC(=O)CNN=C	65 ± 2
CC1=C(O)CN=NC1	28 ± 2
C=NN=C.CC=C=O	159 ± 2
C/C=C/N=N\CC=O	111 ± 2